Calculated reactions (gas phase, electronic energies; relative to separate molecules; closed-shell steps only; machine-learned potential)

C1=NSCCN1.CC(CF)OP

| product | barrier (kJ/mol) | kind |
|---|---|---|
| C=NSCCNPOC(C)CF | 222 ± 4 |  |
| CC(CF)OP/C=N\SCCN | 232 ± 4 |  |


OCC(F)(CP)CCl

| product | barrier (kJ/mol) | kind |
|---|---|---|
| F.OC/C(=C\Cl)CP | 235 ± 2 | loss of hydrogen fluoride |
| F.OC/C(=C/P)CCl | 242 ± 2 | loss of hydrogen fluoride |
| F.O/C=C(\CP)CCl | 256 ± 2 | loss of hydrogen fluoride |
| F.OC/C(=C\P)CCl | 257 ± 2 | loss of hydrogen fluoride |
| FC1(CCl)COPC1.[H][H] | 283 ± 2 | loss of hydrogen |
| CC(F)(CO)CPCl | 315 ± 2 |  |
| OCC(F)(Cl)CCP | 325 ± 2 |  |


C=C(C#CCB(C)O)N=O

| product | barrier (kJ/mol) | kind |
|---|---|---|
| C=C=C=C(CB(C)O)N=O | 199 ± 3 | [1,3] shift of a group |
| C=C(C#C/C=[B-](\C)O)[NH+]=O | 299 ± 9 | [1,5] hydrogen shift |
| CB1CC#CC(N=O)CO1 | 377 ± 3 |  |
| CB1CC=C=C(N=O)CO1 | 402 ± 3 |  |


FC1NC=C1Cl.NSC1=NCS1

| product | barrier (kJ/mol) | kind |
|---|---|---|
| NS[C@@]1([C@@]2(Cl)C=N[C@@H]2F)NCS1 | 126 ± 4 | addition |
| NS[C@@]1(N2C=C(Cl)[C@H]2F)NCS1 | 166 ± 4 | addition |


CO/C(Br)=C(/C(=O)O)C(C)O

| product | barrier (kJ/mol) | kind |
|---|---|---|
| CC=O.COC(Br)=C=C(O)O | 221 ± 3 | loss of acetaldehyde |
| CO/C(Br)=C1/C(=O)OC1C.O | 249 ± 3 | loss of water |
| C.C/C(O)=C(/C(=O)O)C(=O)Br | 258 ± 4 | loss of methane |
| C[C@@H](O)[C@@](C)(C(=O)O)C(=O)Br | 272 ± 3 | [1,3] shift of a group |
| C=C/C(C(=O)O)=C(/Br)OC.O | 308 ± 3 | loss of water |


CCC1CC=C1SN=O

| product | barrier (kJ/mol) | kind |
|---|---|---|
| CC[C@@H]1C[C@@H](N=O)C1=S | 60 ± 3 | [1,3] shift of a group |
| CC[C@@H]1C[C@H](N=O)C1=S | 73 ± 3 | [1,3] shift of a group |
| C=C/C(=C/CC)SN=O | 134 ± 3 | ring opening |


CS/C([O-])=C1\C2=C[NH+]21

| product | barrier (kJ/mol) | kind |
|---|---|---|
| CSC(=O)C#CC=N | 52 ± 3 |  |
| C#CC(=N)C(=O)SC | 65 ± 2 |  |
| C/[S+]=C(\O)C1=C=C[N-]1 | 85 ± 2 |  |


ClC1(Cl)C=C1.FCC1(S)CO1

| product | barrier (kJ/mol) | kind |
|---|---|---|
| FC[C@@]1(S[C@@H]2CC2(Cl)Cl)CO1 | 178 ± 3 | addition |


C=CCN=C=O

| product | barrier (kJ/mol) | kind |
|---|---|---|
| C=CCOC#N | 186 ± 2 | [3,3] sigmatropic shift |
| O=C1CC2CN12 | 215 ± 2 |  |
| O=C1CCC=N1 | 264 ± 2 |  |
| C=C=C.N#CO | 307 ± 2 |  |
| O=C1C=CCN1 | 315 ± 2 |  |
| N#COC1CC1 | 323 ± 2 |  |
| O=C1C2CN1C2 | 329 ± 2 |  |
| OC1=NCC=C1 | 334 ± 2 |  |
| C1N=C2OCC12 | 357 ± 2 |  |
| C=C/C=N\[C]O | 387 ± 2 | [1,4] hydrogen shift |


C=CC(C#N)N=C=O

| product | barrier (kJ/mol) | kind |
|---|---|---|
| N#C/C=C/COC#N | 178 ± 2 | [3,3] sigmatropic shift |
| N#C/C=C\COC#N | 179 ± 2 | [3,3] sigmatropic shift |
| N#CC1=NC(=O)CC1 | 276 ± 2 |  |
| N#CC1C=NC(=O)C1 | 296 ± 3 |  |
| C=CC1(N=C=O)C=N1 | 298 ± 3 |  |
| N#CC1C=CC(=O)N1 | 323 ± 3 |  |
| N#C[C@@H]1[C@H]2CN1C2=O | 323 ± 2 |  |
| N#C[C@@H]1N=C2OC[C@H]21 | 347 ± 2 |  |


C=CC(C#CC)N=C=O

| product | barrier (kJ/mol) | kind |
|---|---|---|
| CC#C/C=C/COC#N | 163 ± 3 | [3,3] sigmatropic shift |
| C=CC=C=C(C)OC#N | 169 ± 3 | [3,3] sigmatropic shift |
| C=C=C1[C@@H](C)[C@H]1N=C=O | 237 ± 3 |  |
| C=C=C1[C@@H](C)[C@@H]1N=C=O | 237 ± 3 |  |
| CC1=CC(N=C=O)=CC1 | 277 ± 3 |  |
| C=C=CC#CC.N#CO | 282 ± 3 |  |
| C#C.CC=C=CN=C=O | 294 ± 3 | loss of acetylene |


C=CC(N=C=O)OC

| product | barrier (kJ/mol) | kind |
|---|---|---|
| CO/C=C/COC#N | 144 ± 2 | [3,3] sigmatropic shift |
| C/C=C/N=C=O.C=O | 202 ± 2 | loss of formaldehyde |
| CO[C@@H]1[C@H]2CC(=O)N21 | 214 ± 2 |  |
| C=C/C=N/C=O.C=O | 232 ± 3 | loss of formaldehyde |
| C=C=COC.N#CO | 253 ± 2 |  |
| COC1=NC(=O)CC1 | 276 ± 2 |  |
| COC1C=CC(=O)N1 | 335 ± 2 |  |
| C=CC1NC(=O)CO1 | 367 ± 2 |  |